Computed activation energies (gas phase, no zero-point energy; relative to separate molecules; machine-learned potential, ±0.7 kcal/mol)

# C/C=C/C(N)(O)C=O

| product | barrier (kcal/mol) |
|---|---|
| C/C=C/C(=O)C=O.N | 38.3 |
| C/C=C/C(=N)C=O.O | 58.4 |
| C/C=C/[C@]1(O)N[C@@H]1O | 68.7 |

---

# C=C(F)N(C)O.CP1CCCN1

| product | barrier (kcal/mol) |
|---|---|
| CN(O)C(C)(F)N1CCCP1C | 48.1 |
| CN(O)[C-](F)C[NH+]1CCCP1C | 50.6 |
| CN(O)C(F)CN1CCCP1C | 60.2 |